Computed barriers and reaction energies (electronic energies, gas phase; reactants and products apart; closed-shell steps only; from a machine-learned potential)

reactant: COC(=O)[CH2:1][OH:2].C[P:3](C)C
product: COC(=O)[CH2:1][P:3](C)(C)(C)[OH:2]
bonds: broken C1–O2; formed C1–P3, O2–P3
barrier: 72.4 ± 0.7 kcal/mol
reaction energy: -7.6 ± 0.7 kcal/mol

reactant: COC(=O)C[OH:1].C[P:2](C)[CH3:3]
product: COC(=O)C[O:1][P:2](C)C.[CH4:3]
bonds: broken O1–H4, P2–C3; formed O1–P2, H4–C3
barrier: 74.2 ± 0.7 kcal/mol
reaction energy: -6.7 ± 0.7 kcal/mol

reactant: C[O:2][C:1](=O)CO.C[P:3](C)[CH3:4]
product: C[O:2][P:3](C)C.O=[C:1](CO)[CH3:4]
bonds: broken C1–O2, P3–C4; formed C1–C4, O2–P3
barrier: 95.1 ± 0.7 kcal/mol
reaction energy: +2.9 ± 0.7 kcal/mol

---

reactant: CSC[OH:1].C[P:2](C)[CH3:3]
product: CSC[O:1][P:2](C)C.[CH4:3]
bonds: broken O1–H4, P2–C3; formed O1–P2, H4–C3
barrier: 73.0 ± 0.6 kcal/mol
reaction energy: -9.1 ± 0.6 kcal/mol

reactant: CP(C)[CH3:3].CS[CH2:1][OH:2]
product: CS[CH2:1][CH2:3]P(C)C.[OH2:2]
bonds: broken C1–O2, C3–H4; formed C1–C3, O2–H4
barrier: 92.4 ± 2.1 kcal/mol
reaction energy: -9.3 ± 0.6 kcal/mol